Computed activation energies (electronic energies, gas phase; from a machine-learned potential, ±0.7 kcal/mol)

reaction, barrier (kcal/mol)
COC1(Cl)CCN1CCl >> COC1=CCN1CCl.Cl  29.4
COC1(Cl)CCN1CCl >> C=NC(Cl)(CCCl)OC  66.3
COC1(Cl)CCN1CCl >> CN(CCl)CCC(=O)Cl  67.5
COC1(Cl)CCN1CCl >> CO.ClCN1CC=C1Cl  71.4